Calculated reactions (gas phase, electronic energies; relative to separate molecules; ±0.6 kcal/mol)

reactant: C=C(C)F.CCO
product: CCOC(C)(C)F
barrier: 49.9 kcal/mol

reactant: C=C(C)F.CCO
product: CCOCC(C)F
barrier: 63.4 kcal/mol

reactant: C=C(C)F.CCO
product: C=CC.CC=O.F
barrier: 69.0 kcal/mol

reactant: C=C(C)F.CCO
product: CCCC(C)(O)F
barrier: 81.8 kcal/mol

reactant: C=C(C)F.CCO
product: CC(O)C(C)(C)F
barrier: 86.0 kcal/mol